Calculated reactions, lowest barriers found (gas phase, electronic energies; reactants and products apart; closed-shell steps only; machine-learned potential)

# COC(=N)/C=C(/C)CS

| product | barrier (eV) | reaction energy (eV) | kind |
|---|---|---|---|
| COC1=CC(C)(CS)N1 | 2.32 ± 0.03 | +1.06 ± 0.03 | ring closure (ring of 4) |
| C=C(C)/C=C(\NS)OC | 2.50 ± 0.03 | +1.11 ± 0.03 | [1,5] shift of a group |
| C/C(=C/C#N)CS.CO | 2.70 ± 0.03 | +0.47 ± 0.03 | loss of methanol |
| C=O.CC(C=C=N)CS | 2.93 ± 0.03 | +1.54 ± 0.03 | loss of formaldehyde |
| C/C(C=C=N)=C/S.CO | 3.13 ± 0.03 | +1.53 ± 0.03 | loss of methanol |
| C=C(C)CS.COC#N | 4.59 ± 0.03 | +1.29 ± 0.03 |  |

* * *

# CSC(C)Br.NN

| product | barrier (eV) | reaction energy (eV) | kind |
|---|---|---|---|
| CC(S)Br.CNN | 3.17 ± 0.02 | +0.25 ± 0.02 |  |

* * *

# CC(Br)C#N.[SiH4]

| product | barrier (eV) | reaction energy (eV) | kind |
|---|---|---|---|
| CC(Br)/C=N/[SiH3] | 2.11 ± 0.02 | -1.07 ± 0.02 | addition |
| CC([SiH3])(Br)C#N.[H][H] | 3.24 ± 0.02 | +0.25 ± 0.02 |  |

* * *

# C=C1[C]NN1F.O/C=C/NO

| product | barrier (eV) | reaction energy (eV) | kind |
|---|---|---|---|
| C=C1C(O/C=C/NO)NN1F | 0.44 ± 0.03 | -2.25 ± 0.03 | addition |

* * *

# CC(Br)c1cccs1

| product | barrier (eV) | reaction energy (eV) | kind |
|---|---|---|---|
| Br.C=Cc1cccs1 | 1.91 ± 0.03 | +0.83 ± 0.03 | loss of hydrogen bromide |
| BrCCc1cccs1 | 2.80 ± 0.02 | +0.04 ± 0.02 |  |
| Br[C@@H]1C[C@@]12C=CCS2 | 3.94 ± 0.02 | +1.42 ± 0.02 |  |
| CC(Br)=C=C/C=C\S | 4.11 ± 0.02 | +2.12 ± 0.02 |  |
| C/C(Br)=C1\C=CCS1 | 4.20 ± 0.02 | +0.63 ± 0.02 | [1,5] hydrogen shift |
| CC(Br)C=C=CC=S | 4.55 ± 0.02 | +2.00 ± 0.02 |  |
| C=C=CC(=S)C(C)Br | 4.64 ± 0.02 | +1.95 ± 0.02 |  |

* * *

# C=C(Br)C(=C)PC

| product | barrier (eV) | reaction energy (eV) | kind |
|---|---|---|---|
| CPC1=C(Br)CC1 | 1.76 ± 0.02 | +0.20 ± 0.02 | ring closure (ring of 4) |
| C=C=C(C)Br.C=P | 2.21 ± 0.02 | +1.81 ± 0.02 |  |
| C=C=C(CBr)PC | 2.48 ± 0.09 | +0.46 ± 0.02 | [1,3] shift of a group |
| C=C1C(Br)CP1C | 2.54 ± 0.09 | -0.29 ± 0.02 |  |
| Br.C#CC(=C)PC | 2.66 ± 0.02 | +1.40 ± 0.02 | loss of hydrogen bromide |
| C=C(Br)/C(C)=P/C | 2.81 ± 0.09 | -0.08 ± 0.02 | [1,3] hydrogen shift |